Lowest calculated barriers found (electronic energies, gas phase; products apart; ±0.7 kcal/mol)

**C/N=C/C(C)([SiH2]C)C(S)S**
→ C/N=C/C(C)(C=S)[SiH2]C.S: ΔE +16.8 kcal/mol, barrier 41.8 kcal/mol
→ C/N=C/C(C)[SiH2]C.S=CS: ΔE +17.7 kcal/mol, barrier 77.0 kcal/mol
→ C[SiH2][C@]1(C)CN(C)S[C@H]1S: ΔE +3.3 kcal/mol, barrier 77.5 kcal/mol
→ C=N/C=C(\C)C(S)S.C[SiH3]: ΔE +30.5 kcal/mol, barrier 79.1 kcal/mol
→ C[SiH2][C@]1(C)CN(C)S[C@@H]1S: ΔE +4.0 kcal/mol, barrier 83.5 kcal/mol